Isomers, calculated energies in kJ/mol (gas phase, electronic energies; best shapes found)

| isomer | energy |
|---|---|
| CSP1CCCN1 | 0 |
| C=CCP(N)SC | 49 ± 2 |
| C=CCP([S-])[NH2+]C | 106 ± 2 |

---

| isomer | energy |
|---|---|
| CC/C(CN)=C(\C)SN | 0 |
| CC[C@H]1[C@@H](N)[C@@]1(C)SN | 26 ± 3 |
| CC[C@]1([C@H](C)SN)CN1 | 40 ± 3 |
| CCC(CN)C(C)=S=N | 64 ± 3 |

---

| isomer | energy |
|---|---|
| CC(=O)C1=C(N)SCCO1 | 0 |
| C/C(O)=C1\OCCSC1=N | 18 ± 3 |
| C=COC(C(C)=O)C(N)=S | 41 ± 3 |

---

| isomer | energy |
|---|---|
| CC(=N)/C(=N\O)C(=O)O | 0 |
| C/C(N)=C(/N=O)C(=O)O | 7 ± 3 |
| C=C(N)C(N=O)=C(O)O | 131 ± 3 |

---

| isomer | energy |
|---|---|
| CC1=C(C(C)[SiH3])CCO1 | 0 |
| C=C1OCC[C@H]1[C@H](C)[SiH3] | 15 ± 3 |
| C=C1OCC[C@H]1[C@@H](C)[SiH3] | 17 ± 3 |
| C=C=C(CC)CCO[SiH3] | 20 ± 3 |
| C=C=C(CCO)C(C)[SiH3] | 113 ± 3 |

---

| isomer | energy |
|---|---|
| CC(=O)N1CCOC1 | 0 |
| C/N=C(/C)COC=O | 44 ± 2 |
| C=NC1(C)COCO1 | 93 ± 2 |
| C=NC(=C)COCO | 153 ± 2 |

---

| isomer | energy |
|---|---|
| C=C1CC(=O)C(C)C1 | 0 |
| C/C=C1\CC=C(O)C1 | 49 ± 1 |
| CC[C@]12CC(=O)[C@H]1C2 | 105 ± 1 |
| CCC12CC(O)=C1C2 | 315 ± 1 |

---

| isomer | energy |
|---|---|
| C=CC1=C(S)CCNC1 | 0 |
| C=CC1CNCCC1=S | 11 ± 3 |
| C[C@H]1SC2=CCNC[C@H]21 | 13 ± 3 |
| C=CC1CNCC=C1S | 16 ± 3 |
| C=CC1CNCSC1=C | 25 ± 3 |
| C[C@H]1[C@H]2CN1CCC2=S | 54 ± 3 |
| C=C[C@H]1C=[NH+]CC[C@H]1[S-] | 172 ± 3 |

---

| isomer | energy |
|---|---|
| CC[C@]1([C@H](C)S)CCCS1 | 0 |
| CC/C(CCCS)=C(\C)S | 67 ± 3 |
| CC/C(=C\CCS)C(C)S | 77 ± 3 |
| C/C=C(/CCCS)C(C)S | 77 ± 3 |

---

| isomer | energy |
|---|---|
| O=C(O)C1CCCC1 | 0 |
| C=C(CCC)C(=O)O | 56 ± 1 |
| OC(O)=C1CCCC1 | 105 ± 1 |
| C=CCC(=C)C(O)O | 186 ± 1 |